Computed activation energies (gas phase, electronic energies; ±0.7 kcal/mol)

product, barrier (kcal/mol)

Start: C=C(F)C(C)(C=O)ONC
C=C(F)/C(C)=C/O.CN=O	36
C=C(F)NC.CC(=O)C=O	57
C=C(F)C(C)(O)C=O.C=N	57
C#CC(C)(C=O)ONC.F	78


Start: CS[C@H](C)C[C@](N)(O)CF
CSC(C)CC(=O)CF.N	44
CSC(C)CC(=N)CF.O	56
CSC(C)/C=C(/N)CF.O	61
C/C=C/C(N)(O)CF.CS	71
C=CCC(N)(O)CF.CS	75